C#CC=O with 6 partners: lowest computed barriers found (gas phase, electronic energies; relative to separate molecules; closed-shell steps only)

| partner | products | barrier (kJ/mol) | reaction energy (kJ/mol) |
|---|---|---|---|
| nitrone | CN1CC(C=O)=CO1 | 36 ± 2 | -230 ± 2 |
| hydrazoic acid | O=Cc1cnn[nH]1 | 70 ± 2 | -295 ± 2 |
| phosphaethene | O=C=C=CCP | 77 ± 2 | -131 ± 2 |
| methyl vinyl ether | COC1CC=C=CO1 | 105 ± 2 | -32 ± 1 |
| ethanol | C#CC(O)OCC | 135 ± 1 | -58 ± 1 |
| trimethylphosphine | CP1(C)=C(C=O)CC1 | 271 ± 2 | -115 ± 2 |